Isomers, calculated energies in kJ/mol (gas phase, no zero-point energy; best shapes found; machine-learned potential)

| isomer | energy |
|---|---|
| C=C(C=O)OCC | 0 |
| CCO[C]/C=C\O | 163 ± 1 |
| CCOC1=CC1O | 175 ± 1 |

| isomer | energy |
|---|---|
| CN(C)CCC(Cl)S(C)(=O)=O | 0 |
| CN(C)CCC(Cl)=S(C)(=O)O | 172 ± 3 |
| C=S(=O)(O)C(Cl)CCN(C)C | 191 ± 3 |
| CN(C)C/C=C/S(C)(=O)(O)Cl | 209 ± 3 |